Retro-[4+2] cycloaddition, calculated barrier (gas phase, no zero-point energy; closed-shell steps only; from a machine-learned potential)

(barrier; kcal/mol)
C/C=C1/CCC=NS1>>C=C=CC.C=CN=S  82.3 ± 2.1
O=CC1=C=C(Cl)CNC1>>C=C(C#CCl)C=O.C=N  37.1 ± 0.6
NC1=NNCC(S)S1>>C=CS.N=NC(N)=S  50.1 ± 0.6
OCC1=C=CNCS1>>C#CC(=S)CO.C=N  33.0 ± 0.6
O=C1CCON=C1Br>>C=C.O=C=C(Br)N=O  66.4 ± 0.6
O=C=NC1=NCC=CO1>>C#C.C=NC(=O)N=C=O  65.2 ± 0.7